Calculated reaction energies (gas phase, no zero-point energy; products apart; machine-learned potential)

From C[C@@H](N)C1=NS[C@H]1O

| product | reaction energy (eV) |
|---|---|
| CC(N)/C(=C\O)N=S | 0.30 ± 0.09 |
| CC(N)/C(C=O)=N/S | -0.25 ± 0.02 |
| C[C@@H](N)[C@@H](C=O)N=S | 0.51 ± 0.09 |
| CC(N)C#N.OC=S | -0.62 ± 0.02 |
| C/C(N)=C(\CO)N=S | -0.10 ± 0.09 |

From C=NC(N)SC(C)(C)C

| product | reaction energy (eV) |
|---|---|
| CC(C)(C)SC/N=C/N | -0.54 ± 0.03 |
| CC(C)=S.CC/N=C/N | 0.25 ± 0.03 |

From CN(C)C(C)(C)CBr

| product | reaction energy (eV) |
|---|---|
| CCC(C)(Br)N(C)C | -0.43 ± 0.02 |
| C[NH+](C)C(C)(C)[CH-]Br | 2.34 ± 0.02 |
| Br.CN1CCC1(C)C | 0.72 ± 0.03 |